Calculated start, saddle point and product (gas phase, electronic energies; from a machine-learned potential, ±0.6 kcal/mol)

C/N=C1\OC(N)N1N → C/N=C([O-])/[N+](N)=C\N (ring opening)

Reactant (Å):
C -1.436 -2.269 0.394
N -0.694 -1.168 0.989
C -0.278 -0.270 0.228
O -0.306 -0.075 -1.134
C 0.759 0.951 -0.946
N 0.557 2.202 -1.517
N 0.495 0.870 0.487
N 1.565 0.819 1.401
H -1.091 -3.204 0.831
H -1.330 -2.323 -0.690
H -2.494 -2.164 0.636
H 1.713 0.522 -1.251
H -0.345 2.587 -1.280
H 0.718 2.223 -2.511
H 1.646 -0.138 1.732
H 1.313 1.389 2.195

Transition state (Å), 19 kcal/mol above it:
C -1.344 -2.309 0.540
N -0.638 -1.098 0.927
C -0.400 -0.278 -0.020
O -0.626 -0.222 -1.271
C 0.972 1.245 -0.872
N 0.496 2.272 -1.514
N 0.448 0.874 0.352
N 1.503 0.572 1.263
H -0.945 -3.151 1.104
H -1.261 -2.518 -0.528
H -2.404 -2.222 0.786
H 1.918 0.829 -1.200
H -0.400 2.630 -1.218
H 0.823 2.486 -2.440
H 1.259 -0.359 1.609
H 1.393 1.205 2.044

Product (Å), at -13 kcal/mol:
C -1.700 -1.897 0.814
N -0.479 -1.110 0.878
C -0.396 -0.228 -0.051
O -1.124 0.117 -1.014
C 1.310 1.388 -0.835
N 0.611 1.739 -1.893
N 0.891 0.532 0.060
N 1.775 0.286 1.133
H -1.621 -2.732 1.504
H -1.887 -2.280 -0.193
H -2.569 -1.297 1.095
H 2.287 1.815 -0.660
H -0.304 1.265 -1.964
H 0.994 2.386 -2.553
H 1.680 -0.716 1.288
H 1.326 0.684 1.953

Bond lengths, start to saddle to product (Å; atoms in order): O4-C5 1.49, 2.21, 2.75